Lowest calculated barriers found (gas phase, no zero-point energy; products apart; closed-shell steps only)

Reactant: C[C@@]1(N)C[C@@H](N)CN[C@H]1F
Product: C[C@@]1(N)C=CCN[C@H]1F.N
Barrier: 73.3 ± 0.7 kcal/mol
Reaction energy: 13.7 ± 0.7 kcal/mol

Reactant: C[C@@]1(N)C[C@@H](N)CN[C@H]1F
Product: CC(=N)CC(N)CNCF
Barrier: 102.9 ± 0.7 kcal/mol
Reaction energy: 14.8 ± 0.7 kcal/mol

Reactant: C[C@@]1(N)C[C@@H](N)CN[C@H]1F
Product: CC(=N)[C@H](F)NC[C@@H](C)N
Barrier: 107.8 ± 0.7 kcal/mol
Reaction energy: 12.2 ± 0.7 kcal/mol

Reactant: C[C@@]1(N)C[C@@H](N)CN[C@H]1F
Product: C[C@@H](N)C[C@@H](N)C/N=C/F
Barrier: 114.4 ± 0.7 kcal/mol
Reaction energy: 16.4 ± 0.7 kcal/mol

* * *

Reactant: CS[C@@H]1C(=O)NC(=O)[C@@H]1C(F)F
Product: C=S.O=C1NC(O)=CC1C(F)F
Barrier: 54.1 ± 0.8 kcal/mol
Reaction energy: 45.3 ± 0.8 kcal/mol

Reactant: CS[C@@H]1C(=O)NC(=O)[C@@H]1C(F)F
Product: CS[C@@H]1C(=O)N=C(O)[C@@H]1C(F)F
Barrier: 55.4 ± 0.9 kcal/mol
Reaction energy: 16.4 ± 0.8 kcal/mol

Reactant: CS[C@@H]1C(=O)NC(=O)[C@@H]1C(F)F
Product: CS[C@@H]1C(O)=NC(=O)[C@@H]1C(F)F
Barrier: 56.1 ± 0.9 kcal/mol
Reaction energy: 16.5 ± 0.8 kcal/mol

Reactant: CS[C@@H]1C(=O)NC(=O)[C@@H]1C(F)F
Product: CSC(=C=O)C(C(N)=O)C(F)F
Barrier: 84.4 ± 0.8 kcal/mol
Reaction energy: 26.0 ± 0.8 kcal/mol

Reactant: CS[C@@H]1C(=O)NC(=O)[C@@H]1C(F)F
Product: CSC(C(N)=O)C(=C=O)C(F)F
Barrier: 87.3 ± 0.8 kcal/mol
Reaction energy: 28.5 ± 0.8 kcal/mol

* * *

Reactant: C=C/C(CC)=N/OPS
Product: C=C/C(CC)=[NH+]/OP[S-]
Barrier: 18.7 ± 0.6 kcal/mol
Reaction energy: 14.2 ± 0.6 kcal/mol

Reactant: C=C/C(CC)=N/OPS
Product: CCC1=CCN1OPS
Barrier: 43.4 ± 0.6 kcal/mol
Reaction energy: 21.8 ± 0.6 kcal/mol

Reactant: C=C/C(CC)=N/OPS
Product: C=CC(CC)N1OP1S
Barrier: 55.6 ± 0.6 kcal/mol
Reaction energy: 6.8 ± 0.6 kcal/mol

Reactant: C=C/C(CC)=N/OPS
Product: C=C=C(CC)NOPS
Barrier: 74.4 ± 0.6 kcal/mol
Reaction energy: 28.4 ± 0.6 kcal/mol

* * *

Reactant: CON1COC=CC1C
Product: C/C=C/C=O.C=NOC
Barrier: 35.6 ± 0.6 kcal/mol
Reaction energy: 13.0 ± 0.7 kcal/mol

Reactant: CON1COC=CC1C
Product: CC1C=COC=N1.CO
Barrier: 61.7 ± 0.6 kcal/mol
Reaction energy: -25.4 ± 0.7 kcal/mol

* * *

Reactant: O=C1CCC(Cl)=C1C#CF
Product: OC1=CCC(Cl)=C1C#CF
Barrier: 76.1 ± 0.7 kcal/mol
Reaction energy: 13.9 ± 0.7 kcal/mol

Reactant: O=C1CCC(Cl)=C1C#CF
Product: O=C1C[C@@H]2[C@H](Cl)[C@]12C#CF
Barrier: 76.2 ± 2.1 kcal/mol
Reaction energy: 36.3 ± 0.7 kcal/mol

Reactant: O=C1CCC(Cl)=C1C#CF
Product: O=C1CC=C(Cl)C1=C=CF
Barrier: 79.8 ± 0.7 kcal/mol
Reaction energy: -7.8 ± 0.7 kcal/mol

Reactant: O=C1CCC(Cl)=C1C#CF
Product: C/C=C(/Cl)C(=C=O)C#CF
Barrier: 98.2 ± 0.7 kcal/mol
Reaction energy: 30.1 ± 0.7 kcal/mol

Reactant: O=C1CCC(Cl)=C1C#CF
Product: OC1=C(C#CF)C(Cl)=CC1
Barrier: 100.6 ± 0.7 kcal/mol
Reaction energy: 12.0 ± 0.7 kcal/mol

* * *

Reactant: O=C1NC(=O)[C@@H](c2ccc(Cl)cc2)[C@H]1F
Product: O=C1N=C(O)[C@H](F)[C@@H]1c1ccc(Cl)cc1
Barrier: 55.6 ± 1.1 kcal/mol
Reaction energy: 15.6 ± 1.1 kcal/mol

Reactant: O=C1NC(=O)[C@@H](c2ccc(Cl)cc2)[C@H]1F
Product: O=C=NC(=O)C(CF)c1ccc(Cl)cc1
Barrier: 112.1 ± 1.1 kcal/mol
Reaction energy: 13.3 ± 1.1 kcal/mol